Lowest calculated barriers found (gas phase, electronic energies; products apart; closed-shell steps only; machine-learned potential)

**CCN1CNC1=O**
* C=NCC.N=C=O, barrier 41.2 ± 0.5 kcal/mol, energy change +11.9 ± 0.5 kcal/mol  (retro-[2+2] cycloaddition)
* C=N.CCN=C=O, barrier 44.7 ± 0.5 kcal/mol, energy change +15.4 ± 0.5 kcal/mol  (retro-[2+2] cycloaddition)
* CCNCN=C=O, barrier 79.0 ± 0.5 kcal/mol, energy change -3.1 ± 0.5 kcal/mol
**BC(C)C(=O)CC(=O)OC**
* BC(C)/C(O)=C\C(=O)OC, barrier 59.4 ± 0.7 kcal/mol, energy change +6.6 ± 0.7 kcal/mol  ([1,3] hydrogen shift)
**C[SiH2]C(C)P**
* C=C[SiH2]C.P, barrier 69.7 ± 0.3 kcal/mol, energy change +26.4 ± 0.3 kcal/mol
* CC=P.C[SiH3], barrier 70.5 ± 0.3 kcal/mol, energy change +30.0 ± 0.3 kcal/mol
* CC[SiH](C)P, barrier 84.3 ± 2.0 kcal/mol, energy change -11.9 ± 0.3 kcal/mol
* C.C[SiH2]C=P, barrier 84.9 ± 2.0 kcal/mol, energy change +17.6 ± 0.4 kcal/mol  (loss of methane)
* C/[SiH]=C(\C)P.[H][H], barrier 87.5 ± 0.4 kcal/mol, energy change +50.6 ± 0.4 kcal/mol  (loss of hydrogen)
* CC(C)[SiH2]P, barrier 96.4 ± 2.0 kcal/mol, energy change -1.1 ± 0.3 kcal/mol
* C=[SiH2].CCP, barrier 97.0 ± 0.5 kcal/mol, energy change +52.4 ± 0.3 kcal/mol